[1,6] hydrogen shift, calculated (gas phase, electronic energies; closed-shell steps only; from a machine-learned potential)

(barrier, reaction energy; kJ/mol)
C=C([SiH3])C=C=NCCCP>>C/C([SiH3])=C\[C]/N=C\CCP  234 ± 3  84 ± 3
S=C(S)C1OCN=NS1>>S=C([S-])C1OC[NH+]=NS1  141 ± 3  115 ± 9
C=C(SC#N)C(=O)/C=N/C>>C=N/C=C([O-])/C(C)=[S+]\C#N  318 ± 3  187 ± 9
O=C(Cl)C(=O)C1=NNCC1>>[O-]/C(C1=[N+]=NCC1)=C(/O)Cl  346 ± 3  216 ± 9